Calculated relative energies of isomers, kcal/mol (electronic energies, gas phase; best shapes found)

C=CCC(=O)N=C  0
C1N=C2CC1CO2  60 ± 1
C1=C2NCC1CO2  85 ± 2

C=CC(C)NC(=O)OC  0
CO/C=N/C(C)C(C)=O  14 ± 1
C=C1O[C@@H](OC)N[C@@H]1C  22 ± 1
C=C(O)C(C)/N=C\OC  27 ± 1

C[C@@H]1C[C@H](S)[C@@H](O)[C@@H]1Br  0
C[C@@H]1C[C@H](S)[C@H](Br)[C@@H]1O  3 ± 1
CC(C)[C@H](C=S)[C@@H](O)Br  14 ± 1
C[C@H](CC=S)C[C@@H](O)Br  14 ± 1
C[C@@H]1C[C@H](S)[C@@H]1[C@@H](O)Br  16 ± 1

C=CC1CCC(F)=N1  0
C=CC1(F)CCC=N1  2 ± 1
F[C@@]12C=C[C@@H](CC1)N2  3 ± 1
F[C@]12CCC=C[C@H]1N2  11 ± 1
C=CC1CC=C(F)N1  12 ± 1
FC1=C[C@@H]2N[C@@H]2CC1  13 ± 1
F[C@]12CC[C@@H]3C[C@H]1N32  24 ± 1

CC1CCN=C1P(C)C  0
CPCC1=NCCC1C  3 ± 1
CP/C=C1\NCCC1C  6 ± 1
C[C@@H]1CCN[C@@]12CP2C  17 ± 1
CCCCN=C=CPC  29 ± 1
C=NC(CPC)C(=C)C  30 ± 1

C=C1SC1(CP)CNC  0
C#CC(C)(CNC)SP  2 ± 1
C#CC(S)(CP)CNC  13 ± 1
CNCC12CPC[C-]1[SH+]2  27 ± 1
PCC12CNCC[C-]1[SH+]2  38 ± 1